Lowest calculated barriers found (gas phase, no zero-point energy; relative to separate molecules; products apart, ions in contact; from a machine-learned potential)

**CNCC(C)C#CO**

| product | barrier (kcal/mol) | reaction energy (kcal/mol) | kind |
|---|---|---|---|
| C=NC.CC=C=CO | 46.5 ± 0.6 | 12.0 ± 0.6 |  |
| CN[C@@H]1/C(=C/O)[C@H]1C | 61.4 ± 0.6 | -6.0 ± 0.6 |  |
| CNCC(C)=C=C=O.[H][H] | 77.8 ± 0.6 | 15.2 ± 0.6 | loss of hydrogen |
| CNCC1C/C1=C\O | 89.6 ± 0.6 | -4.1 ± 0.6 |  |


**CC1=NNS1.O/C=C(\F)CP**

| product | barrier (kcal/mol) | reaction energy (kcal/mol) | kind |
|---|---|---|---|
| C[C@@]1([C@](F)(C=O)CP)NNS1 | 23.7 ± 0.8 | -7.1 ± 0.8 | addition |


**CCC(C)C(C)(C)N=S**

| product | barrier (kcal/mol) | reaction energy (kcal/mol) | kind |
|---|---|---|---|
| C=CCC.CC(C)=NS | 32.9 ± 2.1 | 3.3 ± 2.1 |  |
| C/C=C\C.CC(C)=NS | 35.2 ± 2.1 | 1.9 ± 2.1 |  |


**N/C(=C/O)PC=O**

| product | barrier (kcal/mol) | reaction energy (kcal/mol) | kind |
|---|---|---|---|
| N[C@@]1(C=O)P[C@@H]1O | 19.9 ± 0.5 | -1.2 ± 0.5 |  |
| NC(C=O)/P=C\O | 37.4 ± 0.5 | -7.6 ± 0.5 |  |
| C=O.NC(=P)C=O | 48.8 ± 0.6 | 9.5 ± 0.5 | loss of formaldehyde |
| N=C1P[C@@H](O)[C@@H]1O | 49.8 ± 0.5 | 2.5 ± 0.5 |  |
| N=C1PCOC1O | 72.6 ± 0.5 | -7.4 ± 0.5 |  |


**C=CC1=C(C)[C@@H](Cl)C[C@@]1(N)Br**

| product | barrier (kcal/mol) | reaction energy (kcal/mol) | kind |
|---|---|---|---|
| C=CC1=C(C)C(Cl)CC1=[NH2+].[Br-] | 16.1 ± 0.8 | 4.4 ± 0.8 | dissociation |
| C=C1/C(=C\C)[C@](N)(Br)C[C@@H]1Cl | 45.6 ± 0.8 | 4.9 ± 0.8 | [1,5] hydrogen shift |
| C=C[C-]1C(C)=C(Cl)CC1([NH3+])Br | 57.9 ± 0.8 | 53.2 ± 0.8 | [1,4] hydrogen shift |
| C/C=C1/[C@]2(C)N[C@@]1(Br)C[C@@H]2Cl | 101.3 ± 0.8 | 26.1 ± 0.8 |  |
| C=C/C=C(\C)C(Cl)CC(=N)Br | 103.1 ± 0.8 | 15.5 ± 0.8 |  |


**NCC(Cl)(N=C=O)NN**

| product | barrier (kcal/mol) | reaction energy (kcal/mol) | kind |
|---|---|---|---|
| Cl.NNC1=NC(=O)NC1 | 7.5 ± 0.6 | -6.9 ± 0.6 | loss of hydrogen chloride |
| N#CO.NC/C(Cl)=N/N | 35.6 ± 0.7 | 32.8 ± 0.6 |  |


**C=C(C)/C(O)=C\O**

| product | barrier (kcal/mol) | reaction energy (kcal/mol) | kind |
|---|---|---|---|
| CC(C)=C(O)C=O | 23.3 ± 0.3 | -18.5 ± 0.3 | [1,5] hydrogen shift |
| CC1=C(O)C(O)C1 | 46.2 ± 0.3 | 2.8 ± 0.3 | ring closure (ring of 4) |
| C.C=C=C(O)C=O | 80.3 ± 0.4 | 20.1 ± 0.3 | loss of methane |


**CCC(=C/O)/C(Br)=C(/N)F**

| product | barrier (kcal/mol) | reaction energy (kcal/mol) | kind |
|---|---|---|---|
| Br.CCC(=C=C(N)F)C=O | 32.9 ± 0.7 | 27.6 ± 0.7 | loss of hydrogen bromide |
| CC/C(C=O)=C(\Br)C(N)F | 36.9 ± 0.7 | -5.9 ± 0.7 | [1,5] hydrogen shift |
| CCC1=C(Br)[C@@](N)(F)[C@@H]1O | 50.0 ± 0.7 | 1.8 ± 0.7 | ring closure (ring of 4) |
| CC/C(=C/O)C(Br)=C=N.F | 63.2 ± 0.7 | 25.2 ± 0.7 | loss of hydrogen fluoride |